Isomers by computed energy, kJ/mol (electronic energies, gas phase; best shapes found; ±2 kJ/mol)

| isomer | energy |
|---|---|
| CC(CC=O)CCS | 0 |
| SCCC1CCOC1 | 17 |
| C=C(CCO)CCS | 47 |
| C=CC(CO)CCS | 49 |
| CCOCC1CCS1 | 70 |

| isomer | energy |
|---|---|
| CN1C=NC(O)C1=O | 0 |
| CN(C=N)C(=O)C=O | 38 |
| CN(C=[NH2+])C([O-])=C=O | 223 |

| isomer | energy |
|---|---|
| CC(Br)CC(=O)F | 0 |
| CCC(Br)C(=O)F | 18 |
| CC/C(Br)=C(\O)F | 116 |

| isomer | energy |
|---|---|
| C/N=C(\O)C(C)=N | 0 |
| C=C(N)/C(O)=N/C | 5 |
| C/N=C(\[O-])C(C)=[NH2+] | 40 |
| CNC1(O)CC1=N | 165 |